Calculated relative energies of isomers, kcal/mol (electronic energies, gas phase; best shapes found; from a machine-learned potential, ±0.6 kcal/mol)

CC(C)CC(=O)CBr < C=C(CBr)OC(C)C < CC(C)OC1(Br)CC1 < C[CH-]/[O+]=C(\CC)CBr
0, 16, 28, 62

C[C@@H]1C=N[SiH2][C@@H]1C < C[C@H](C#N)[C@@H](C)[SiH3] < C[C@@H]1C(=N)C[C@H]1[SiH3] < C[C@@H]1/C(=N/[SiH3])[C@@H]1C < C[C@@H]1[C]NC[C@H]1[SiH3]
0, 12, 31, 37, 49

[C-]#[N+]CC=C=C(C)C < [C-]#[N+]CC(C)(C)C#C < C=NC#CCC(=C)C < C=N[C]C1=CC1(C)C
0, 1, 8, 46

CO[C@@]1(F)CC2=NC[C@@H](C2)C1 < CO[C@@]1(F)C=C2C[C@H](CN2)C1 < CO[C@@]1(F)CC2=[NH+][CH-][C@@H](C2)C1
0, 10, 29

C=CS(=O)(=O)CC[Si](C)(C)C < C[Si]1(C)CCC=S(=O)(O)CC1 < C=C=S(=O)(O)CC[Si](C)(C)C
0, 30, 56

C=CC(=S)NC(=N)O < C=CC(N)(S)N=C=O < C=CC1(S)NC(=O)N1 < C=CC1([S-])NC(=O)[NH2+]1
0, 8, 10, 34

CC[C@@]1(C)C(=O)[C@H](C)S[C@H]1Cl < CCC(C)(CCl)C(=O)C(C)=S < C/C(S)=C1/OCCC1(C)CCl
0, 18, 19

CC(N)C(F)=C=C=S ≈ CC1N/C1=C/C(F)=S < CC(N)C#CC(F)=S < CC=C=C=C(F)SN < NC1CC1=C=C(F)S < CC1NC1=C=C(F)S
0, 0, 2, 23, 30, 31

CSC1CCN(C)C1=O < CSC1CC(=O)N(C)C1 < COC1=NCCC1SC < C=CC(SC)/C(O)=N/C < CSC1=C([O-])[NH+](C)CC1
0, 2, 21, 34, 38

CPOC1(C)CNCO1 < CPOCNCC(C)=O < C=NCC(C)(O)OPC < CPO/C(C)=C\NCO < C=C(CNCO)OPC
0, 2, 6, 14, 18